Easiest reactions found, calculated (electronic energies, gas phase)

reaction, reaction energy, barrier (kJ/mol)
C=C=C=C(C#CCl)CCCl>>ClCCC1=C=C(Cl)CC#C1  159 ± 3  220 ± 3
C=C=C=C(C#CCl)CCCl>>CC#C[C@@]1(C#CCl)C[C@@H]1Cl  11 ± 3  312 ± 9